Isomers by computed energy, kcal/mol (electronic energies, gas phase; best shapes found)

isomer,energy
SN=C1COC1,0.0
C1OSN2CC12,1.0 ± 2.0
S=NC1COC1,17.9 ± 2.0
[S-]NC1C=[O+]C1,38.8 ± 2.0
C=[O+]C/C=N\[S-],39.9 ± 2.1
C=[O+]C/C=N/[S-],41.0 ± 2.1

isomer,energy
C=COC(=O)C(=O)S,0.0
O=C1OCCOC1=S,1.6 ± 0.6
O=C1OC[C@@H]2O[C@]12S,9.5 ± 0.6
O=C1OC(CO)C1=S,12.6 ± 0.6
O=C1O[C@H]2CO[C@@]12S,25.3 ± 0.6
OC1=[O+][C@H]2CO[C@@]12[S-],61.7 ± 0.6

isomer,energy
CC/N=C(\C)C(C)S,0.0
CCN[C@]1(C)S[C@@H]1C,0.2 ± 0.6
CCN/C(C)=C(/C)S,2.8 ± 0.6
CC/[NH+]=C(\C)C(C)[S-],12.2 ± 0.6

isomer,energy
CNC(C)SC(=O)C(=O)O,0.0
CNC(C)OC(=S)C(=O)O,6.2 ± 0.7
CC1OC(=S)C(O)(O)N1C,7.6 ± 0.7